Computed reactions, easiest found (gas phase, electronic energies; reactants and products apart)

C/C=C(\S)C(C)/C(C)=C/N

| product | barrier (kJ/mol) | reaction energy (kJ/mol) |
|---|---|---|
| C/C=C1\S[C@@](C)(CN)[C@@H]1C | 211 ± 9 | -12 ± 3 |
| CCC(=S)C(C)/C(C)=C/N | 222 ± 3 | -7 ± 3 |
| CC1=C(S)[C@@H](C)[C@H](C)[C@H]1N | 352 ± 9 | -74 ± 3 |
| CC1=C(C)[C@H](N)[C@@H](C)[C@@H]1S | 406 ± 3 | -71 ± 3 |

C[C@@](O)(O/C=C\O)[C@H](O)Cl

| product | barrier (kJ/mol) | reaction energy (kJ/mol) |
|---|---|---|
| CC(=O)C(O)Cl.O=CCO | 146 ± 3 | 12 ± 3 |
| CC(=O)C(O)Cl.O/C=C\O | 195 ± 3 | 41 ± 3 |

C=C=C(CC)C(=C)S

| product | barrier (kJ/mol) | reaction energy (kJ/mol) |
|---|---|---|
| C=CC1(CC)SC1=C | 132 ± 2 | -28 ± 2 |
| C=C1CC(S)=C1CC | 134 ± 2 | -35 ± 2 |
| C#C/C(CC)=C(\C)S | 202 ± 2 | -11 ± 2 |
| C=C=S.CC#CCC | 204 ± 2 | 101 ± 2 |
| C=C=C(CC)C(C)=S | 223 ± 2 | -29 ± 2 |
| C=C=CCC.C=C=S | 229 ± 9 | 115 ± 2 |

C=C=CCC(C=C)CO

| product | barrier (kJ/mol) | reaction energy (kJ/mol) |
|---|---|---|
| C=C=CC/C=C/C.C=O | 189 ± 2 | 75 ± 2 |
| C=C[C@@H]1CO[C@@H](C=C)C1 | 233 ± 2 | -85 ± 2 |
| C=C=CCC1CCOC1 | 315 ± 2 | -38 ± 2 |

C[BH-]1[NH2+]C1(N)CN

| product | barrier (kJ/mol) | reaction energy (kJ/mol) |
|---|---|---|
| C[BH-]1NC1([NH3+])CN | 162 ± 2 | 106 ± 2 |
| CN.C[BH-]1[NH+]=C1N | 356 ± 2 | 108 ± 2 |

C[C@@]12OC[C@@H]1NC(Cl)=C2Cl

| product | barrier (kJ/mol) | reaction energy (kJ/mol) |
|---|---|---|
| CC1=C(Cl)[C-](Cl)[NH+]=CCO1 | 134 ± 3 | 100 ± 3 |
| C=O.Cc1c[nH]c(Cl)c1Cl | 168 ± 3 | -26 ± 3 |
| C[C@@]12OC[C@@H]1N1[C@H](Cl)[C@@]12Cl | 324 ± 9 | 198 ± 3 |

C=COCCC.C[C@@H]1O[C@H]1CO

| product | barrier (kJ/mol) | reaction energy (kJ/mol) |
|---|---|---|
| CCCO[C@H](C)OC[C@@H]1O[C@H]1C | 179 ± 2 | -78 ± 2 |

OC=C=C(CO)CCCO

| product | barrier (kJ/mol) | reaction energy (kJ/mol) |
|---|---|---|
| C=O.OCC#CCCCO | 193 ± 2 | 88 ± 2 |
| C=C(C#CO)CCCO.O | 320 ± 2 | 69 ± 2 |
| C=O.OC=C=CCCCO | 380 ± 2 | 84 ± 2 |
| C=O.CCC(=C=CO)CO | 392 ± 2 | 77 ± 2 |